Calculated reactions, lowest barriers found (gas phase, electronic energies; products apart; closed-shell steps only; machine-learned potential, ±0.5 kcal/mol)

From C=C=C[C@H](O)[C@H](N)OC=N
→ C#N.C=C=CC(O)C=O.N: Ea = 40.6 kcal/mol, ΔE = 26.6 kcal/mol
→ C=C=CC(O)C=N.NC=O: Ea = 41.2 kcal/mol, ΔE = 6.3 kcal/mol
→ C=C=CC(O)C(N)=O.C=N: Ea = 80.1 kcal/mol, ΔE = 6.5 kcal/mol
→ C=C=C/C=C(\N)OC=N.O: Ea = 83.4 kcal/mol, ΔE = 13.3 kcal/mol  (loss of water)

---

From C[C@@H](NO)[C@H](C)O
→ CC=N.CC=O.O: Ea = 51.3 kcal/mol, ΔE = -8.9 kcal/mol
→ CC(=N)C(C)O.O: Ea = 62.0 kcal/mol, ΔE = -29.0 kcal/mol  (loss of water)
→ C=CC(C)NO.O: Ea = 72.5 kcal/mol, ΔE = 17.1 kcal/mol  (loss of water)
→ C/C=C(/C)NO.O: Ea = 75.7 kcal/mol, ΔE = 13.4 kcal/mol  (loss of water)
→ CC=O.CCNO: Ea = 103.0 kcal/mol, ΔE = 17.3 kcal/mol  (loss of acetaldehyde)

---

From NC(CCl)NS
→ Cl.NC/C=N/S: Ea = 44.4 kcal/mol, ΔE = 16.0 kcal/mol  (loss of hydrogen chloride)
→ Cl.N=CCNS: Ea = 46.3 kcal/mol, ΔE = 17.9 kcal/mol  (loss of hydrogen chloride)
→ N.S/N=C/CCl: Ea = 50.5 kcal/mol, ΔE = 14.1 kcal/mol  (loss of ammonia)
→ N=CCCl.NS: Ea = 60.9 kcal/mol, ΔE = 20.4 kcal/mol
→ C=C(N)NS.Cl: Ea = 66.7 kcal/mol, ΔE = 13.9 kcal/mol  (loss of hydrogen chloride)
→ [NH3+]C([CH-]Cl)NS: Ea = 68.4 kcal/mol, ΔE = 62.1 kcal/mol  ([1,3] hydrogen shift)
→ N/C=C/Cl.NS: Ea = 72.2 kcal/mol, ΔE = 22.9 kcal/mol
→ CCl.N=CNS: Ea = 80.7 kcal/mol, ΔE = 15.3 kcal/mol  (loss of chloromethane)

---

From C=N[C@](C)(O)[C@@H](N)O
→ C=N.CC(=O)C(N)O: Ea = 44.5 kcal/mol, ΔE = 14.3 kcal/mol
→ C=NC(C)(O)C=N.O: Ea = 57.4 kcal/mol, ΔE = 13.8 kcal/mol  (loss of water)